Computed reactions and their energies (electronic energies, gas phase; products apart; closed-shell steps only; machine-learned potential)

reactant: COCC(C#N)CN
product: C=N.COCC=C=N
reaction energy: 48.8 ± 0.6 kcal/mol

reactant: COCC(C#N)CN
product: COCC1CNC1=N
reaction energy: 13.9 ± 0.6 kcal/mol

reactant: COCC(C#N)CN
product: C#N.CO/C=C/CN
reaction energy: 26.1 ± 0.6 kcal/mol

reactant: COCC(C#N)CN
product: COCC(=C=N)CN
reaction energy: 26.8 ± 0.6 kcal/mol


reactant: CC(=O)CC(C#N)C(=O)O
product: C[C@@]1(O)C[C@@H](C#N)C(=O)O1
reaction energy: -1.2 ± 0.7 kcal/mol

reactant: CC(=O)CC(C#N)C(=O)O
product: C[C@@]1(O)C[C@H](C#N)C(=O)O1
reaction energy: 0.3 ± 0.7 kcal/mol

reactant: CC(=O)CC(C#N)C(=O)O
product: CC(=O)CC=C=N.O=C=O
reaction energy: 19.7 ± 0.7 kcal/mol

reactant: CC(=O)CC(C#N)C(=O)O
product: CC1=CC(C#N)C(O)(O)O1
reaction energy: 15.8 ± 0.7 kcal/mol

reactant: CC(=O)CC(C#N)C(=O)O
product: C=C1CC(C#N)C(O)(O)O1
reaction energy: 17.3 ± 0.7 kcal/mol

reactant: CC(=O)CC(C#N)C(=O)O
product: C/C(O)=C/C(C#N)C(=O)O
reaction energy: 10.0 ± 0.7 kcal/mol

reactant: CC(=O)CC(C#N)C(=O)O
product: CC(=O)CCC#N.O=C=O
reaction energy: -8.2 ± 0.7 kcal/mol

reactant: CC(=O)CC(C#N)C(=O)O
product: C=C1CC(C(=O)O)C(=N)O1
reaction energy: 8.6 ± 0.7 kcal/mol


reactant: CC(=O)CC(C#N)CCCO
product: C=CCC(C#N)CC(C)=O.O
reaction energy: 13.0 ± 0.8 kcal/mol

reactant: CC(=O)CC(C#N)CCCO
product: C=C1CC(CCCO)C(=N)O1
reaction energy: 9.4 ± 0.8 kcal/mol

reactant: CC(=O)CC(C#N)CCCO
product: CC1(O)CC(CCCO)=C=N1
reaction energy: 73.8 ± 2.1 kcal/mol

reactant: CC(=O)CC(C#N)CCCO
product: CC(=O)C[C@@H]1[C]N[C@@H](CO)C1
reaction energy: 36.8 ± 0.8 kcal/mol

reactant: CC(=O)CC(C#N)CCCO
product: C=O.CCC(C#N)CC(C)=O
reaction energy: 17.8 ± 0.8 kcal/mol


reactant: N#CC(C[SiH3])B(O)O
product: N=C=CC[SiH3].O=BO
reaction energy: 53.0 ± 0.6 kcal/mol

reactant: N#CC(C[SiH3])B(O)O
product: OB(O)C1[C]N[SiH2]C1
reaction energy: 15.1 ± 0.6 kcal/mol

reactant: N#CC(C[SiH3])B(O)O
product: OB(O)C1C=N[SiH2]C1
reaction energy: -11.3 ± 0.6 kcal/mol

reactant: N#CC(C[SiH3])B(O)O
product: C[SiH2]C(C#N)B(O)O
reaction energy: -16.9 ± 0.6 kcal/mol


reactant: CC(C#N)CN
product: C=N.CC=C=N
reaction energy: 50.2 ± 0.4 kcal/mol

reactant: CC(C#N)CN
product: C=C(C)C#N.N
reaction energy: 13.9 ± 0.4 kcal/mol

reactant: CC(C#N)CN
product: CC=C=NCN
reaction energy: 29.2 ± 0.4 kcal/mol

reactant: CC(C#N)CN
product: C=N.CCC#N
reaction energy: 22.8 ± 0.4 kcal/mol

reactant: CC(C#N)CN
product: CC1[C]NNC1
reaction energy: 58.2 ± 0.4 kcal/mol

reactant: CC(C#N)CN
product: CC1(CN)C=N1
reaction energy: 42.8 ± 0.4 kcal/mol

reactant: CC(C#N)CN
product: CC1CNC1=N
reaction energy: 14.8 ± 0.4 kcal/mol

reactant: CC(C#N)CN
product: CC(=C=N)CN
reaction energy: 27.3 ± 0.4 kcal/mol


reactant: N#CC(CCl)CC(F)(F)F
product: C=C(C#N)CC(F)(F)F.Cl
reaction energy: 15.8 ± 0.7 kcal/mol

reactant: N#CC(CCl)CC(F)(F)F
product: F.N#CC(C=C(F)F)CCl
reaction energy: 31.8 ± 0.7 kcal/mol

reactant: N#CC(CCl)CC(F)(F)F
product: C=CCC(F)(F)F.N#CCl
reaction energy: 34.2 ± 0.7 kcal/mol

reactant: N#CC(CCl)CC(F)(F)F
product: N=C1[C@@H](CCl)[C@@H]1C(F)(F)F
reaction energy: 37.0 ± 0.7 kcal/mol

reactant: N#CC(CCl)CC(F)(F)F
product: N=C1[C@@H](Cl)[C@@H]1CC(F)(F)F
reaction energy: 38.2 ± 0.7 kcal/mol


reactant: N#CC(C#N)Cc1ccc(N)cc1
product: N#CC(C#N)CC1=CCC(=N)C=C1
reaction energy: 28.4 ± 0.9 kcal/mol


reactant: N#CC(CN)CCc1ccccc1
product: C=C(C#N)CCc1ccccc1.N
reaction energy: 14.0 ± 0.9 kcal/mol